Computed reactions, easiest found (gas phase, electronic energies; reactants and products apart; from a machine-learned potential)

Start: C/C(S)=C1\CSC1C
  C/C=C1\CSC1(C)S   ΔE = 0.9 ± 0.6 kcal/mol   Ea = 42.9 ± 2.1 kcal/mol
  C=C(S)C(=C)C(C)S   ΔE = 5.5 ± 0.6 kcal/mol   Ea = 49.2 ± 2.1 kcal/mol
  CC(=S)[C@H]1CS[C@H]1C   ΔE = -1.4 ± 0.6 kcal/mol   Ea = 51.4 ± 0.6 kcal/mol
  CC1=C(CS)C(C)S1   ΔE = -1.2 ± 0.6 kcal/mol   Ea = 55.5 ± 0.6 kcal/mol
  C.CC(=S)C1=CSC1   ΔE = 13.4 ± 0.6 kcal/mol   Ea = 62.0 ± 0.6 kcal/mol
Start: C=CC(C)(C=S)OC
  C=C/C(C)=C\S.C=O   ΔE = 5.1 ± 0.6 kcal/mol   Ea = 38.1 ± 0.6 kcal/mol
  C=C/C(C)=C/S.C=O   ΔE = 4.4 ± 0.6 kcal/mol   Ea = 40.1 ± 0.6 kcal/mol
  C/C=C(/C)C=S.C=O   ΔE = 2.4 ± 0.6 kcal/mol   Ea = 45.0 ± 0.6 kcal/mol
  C/C=C(\C)C=S.C=O   ΔE = 0.8 ± 0.6 kcal/mol   Ea = 46.3 ± 0.6 kcal/mol
  CO[C@]1(C)[C@H]2CS[C@H]21   ΔE = 8.2 ± 0.6 kcal/mol   Ea = 46.5 ± 2.1 kcal/mol
  CO[C@]1(C=S)C[C@H]1C   ΔE = 2.9 ± 0.6 kcal/mol   Ea = 68.6 ± 2.1 kcal/mol
  C=CC(C)=C=S.CO   ΔE = 11.8 ± 0.6 kcal/mol   Ea = 71.0 ± 0.6 kcal/mol
  C=C=C(C)C=S.CO   ΔE = 20.1 ± 0.6 kcal/mol   Ea = 74.3 ± 0.6 kcal/mol
Start: CC1(F)C=C(O)CCO1
  CC1=CC(O)=CCO1.F   ΔE = 19.5 ± 0.7 kcal/mol   Ea = 44.5 ± 0.7 kcal/mol
  C=C1C=C(O)CCO1.F   ΔE = 18.6 ± 0.6 kcal/mol   Ea = 47.6 ± 0.6 kcal/mol
  CC1(F)CC(=O)CCO1   ΔE = -8.8 ± 0.6 kcal/mol   Ea = 59.8 ± 0.6 kcal/mol
  C=C/C(O)=C\C(C)(O)F   ΔE = 12.7 ± 0.6 kcal/mol   Ea = 74.8 ± 0.6 kcal/mol
  C/C(F)=C/C(O)CC=O   ΔE = 16.3 ± 0.6 kcal/mol   Ea = 82.1 ± 0.7 kcal/mol
  CC(=O)/C=C(/O)CCF   ΔE = 4.6 ± 0.6 kcal/mol   Ea = 84.4 ± 0.7 kcal/mol
  CCOC(C)(F)C=C=O   ΔE = 17.1 ± 0.6 kcal/mol   Ea = 95.5 ± 0.6 kcal/mol
Start: C[C@H]1CO[C@@](C)(NCN)P1
  C/C(=N\CN)PC(C)CO   ΔE = 6.4 ± 0.7 kcal/mol   Ea = 46.5 ± 0.7 kcal/mol
  C=N[C@]1(C)OC[C@H](C)P1.N   ΔE = 11.2 ± 0.7 kcal/mol   Ea = 52.7 ± 0.7 kcal/mol
  C/C(=N/CN)PC(C)CO   ΔE = 8.4 ± 0.7 kcal/mol   Ea = 58.4 ± 0.7 kcal/mol
  C=N.C[C@H]1CO[C@@](C)(N)P1   ΔE = 16.4 ± 0.7 kcal/mol   Ea = 58.9 ± 0.7 kcal/mol
  C.CC1COC(NCN)=P1   ΔE = 4.4 ± 0.7 kcal/mol   Ea = 84.6 ± 0.7 kcal/mol
Start: C=N/C(C)=C(/NC)C(=C)F
  CNC1=C(F)CCN=C1C   ΔE = -26.8 ± 0.7 kcal/mol   Ea = 21.2 ± 0.7 kcal/mol
  C=C(F)C1(NC)CN=C1C   ΔE = 0.5 ± 0.7 kcal/mol   Ea = 29.0 ± 0.7 kcal/mol
  C=C=C(NC)/C(C)=N\CF   ΔE = 9.1 ± 0.7 kcal/mol   Ea = 54.8 ± 0.7 kcal/mol
Start: NOCSC(O)=S
  NOCSC(=O)S   ΔE = -5.0 ± 0.5 kcal/mol   Ea = 29.4 ± 0.5 kcal/mol
  NOCS.O=C=S   ΔE = -9.4 ± 0.5 kcal/mol   Ea = 46.5 ± 0.5 kcal/mol
  NCOSC(O)=S   ΔE = -28.4 ± 0.5 kcal/mol   Ea = 64.7 ± 0.5 kcal/mol
Start: C=C(S)CNC.CC(N)(N)N=S
  C=C(S)CN(C)SNC(C)(N)N   ΔE = -33.3 ± 0.8 kcal/mol   Ea = 19.9 ± 0.8 kcal/mol
  C=C(CNC)S/[SH]=N/C(C)(N)N   ΔE = -6.0 ± 2.2 kcal/mol   Ea = 20.3 ± 2.2 kcal/mol
Start: C=C(CO)C(C)(C)Br
  Br.C=C(C)C(=C)CO   ΔE = 18.7 ± 0.6 kcal/mol   Ea = 44.5 ± 0.6 kcal/mol
  C=C(CO)C(C)CBr   ΔE = 2.8 ± 0.6 kcal/mol   Ea = 64.3 ± 0.6 kcal/mol
  CC(C)(Br)C1(C)CO1   ΔE = 6.2 ± 0.6 kcal/mol   Ea = 66.7 ± 0.6 kcal/mol
  CC(C)(Br)C1(O)CC1   ΔE = 1.7 ± 0.6 kcal/mol   Ea = 83.2 ± 2.1 kcal/mol
  C=CC(C)(C)Br.C=O   ΔE = 19.1 ± 0.6 kcal/mol   Ea = 90.8 ± 0.6 kcal/mol